Computed reactions, easiest found (electronic energies, gas phase; reactants and products apart; closed-shell steps only; machine-learned potential)

reaction, barrier, reaction energy (kcal/mol)
OC1=C[SiH2]C=C1 >> OC1=CC[SiH]=C1  41.8 ± 0.4  22.8 ± 0.4
OC1=C[SiH2]C=C1 >> OC1=CC=[SiH]C1  46.6 ± 0.4  22.5 ± 0.5
OC1=C[SiH2]C=C1 >> O=C1C[C@@H]2[SiH2][C@H]12  88.0 ± 0.6  27.1 ± 0.4
OC1=C[SiH2]C=C1 >> C=C[SiH2]C=C=O  90.3 ± 0.4  6.3 ± 0.4
N[C@@H]1NCN[C@@]1(N)/C=N/O >> N/C=N\CN/C(N)=C\NO  48.3 ± 0.7  11.9 ± 0.7
N[C@@H]1NCN[C@@]1(N)/C=N/O >> N=CC(N)(/C=N/O)NCN  49.8 ± 0.7  12.3 ± 0.7
N[C@@H]1NCN[C@@]1(N)/C=N/O >> N=CNCN/C(N)=C/NO  53.6 ± 0.8  7.1 ± 0.7
N[C@@H]1NCN[C@@]1(N)/C=N/O >> N.NC1(/C=N/O)C=NCN1  53.8 ± 0.7  10.9 ± 0.7
N[C@@H]1NCN[C@@]1(N)/C=N/O >> N=C(/C=N/O)C(N)NCN  55.7 ± 0.7  8.1 ± 0.7
N[C@@H]1NCN[C@@]1(N)/C=N/O >> C=NC(N)C(N)(N)/C=N/O  61.5 ± 0.7  11.2 ± 0.7
N[C@@H]1NCN[C@@]1(N)/C=N/O >> N#C[C@]1(N)NCN[C@H]1N.O  63.0 ± 0.7  -29.4 ± 0.7
N[C@@H]1NCN[C@@]1(N)/C=N/O >> N=CNC(N)/C(N)=C\NO  63.5 ± 0.7  8.2 ± 0.7
C=C1OC12CC2.CC(=C=O)PO >> CC(=C=O)P(O)C1(C)OC12CC2  31.7 ± 0.9  -39.3 ± 0.8
C=C1OC12CC2.CC(=C=O)PO >> C/C(=P\O)C(=O)CC1OC12CC2  35.4 ± 0.9  -40.5 ± 0.8
C=C1OC12CC2.CC(=C=O)PO >> CC(=C=O)POC1(C)OC12CC2  37.5 ± 0.8  -31.4 ± 0.8
C=C1OC12CC2.CC(=C=O)PO >> C=CC1(OP(O)C(C)=C=O)CC1  44.9 ± 1.0  -70.7 ± 0.8
C=C(SN)/C(C)=N\CC(C)=O >> C=C1CN=C(C)C(SN)CO1  55.8 ± 0.8  6.0 ± 0.8
C=C(SN)/C(C)=N\CC(C)=O >> C=N/C(C)=C(\CC(C)=O)SN  71.2 ± 2.1  -0.8 ± 0.8
C=C(N)N(S)CBr >> Br.C=C(N)[N+](=C)[S-]  19.5 ± 0.5  23.8 ± 0.5
C=C(N)N(S)CBr >> C/C(N)=[N+](\[S-])CBr  26.4 ± 0.5  -6.0 ± 0.5
C=C(N)N(S)CBr >> CC(=N)/N=C\Br.S  48.1 ± 0.5  0.3 ± 0.5
C=C(N)N(S)CBr >> N/C(CS)=N\CBr  54.4 ± 0.5  -21.6 ± 0.5
C=C(N)N(S)CBr >> CC(=N)N(S)CBr  56.5 ± 0.5  -9.5 ± 0.5
C=C(N)N(S)CBr >> C=C([NH-])[NH+](S)CBr  61.9 ± 0.5  55.0 ± 0.5
C#COC(=O)[C@@H]1N=C[C@H]1O >> C#COC(=O)/C=N/C=C/O  23.4 ± 0.7  -11.8 ± 0.7
C#COC(=O)[C@@H]1N=C[C@H]1O >> C#CO/C(O)=C\N=C/C=O  54.0 ± 0.7  7.0 ± 0.7
C#COC(=O)[C@@H]1N=C[C@H]1O >> C#CO[C@]1(O)[C@H]2C(O)=CN21  69.6 ± 0.7  42.5 ± 0.7